Loss of hydrogen fluoride, calculated (gas phase, no zero-point energy; relative to separate molecules; products apart, ions in contact; closed-shell steps only)

barrier, reaction energy in kcal/mol
N=C=C(CF)N=N | C=C(C#N)N=N.F | 52.2 ± 0.5 | -12.5 ± 0.5
CC(F)(Cl)C/C(N)=C/N | C/C(Cl)=C\C(N)=C\N.F | 64.5 ± 0.6 | 14.6 ± 0.7
O=C[SiH2]OCC(F)F | F.O=C[SiH2]O/C=C/F | 72.9 ± 0.6 | 23.0 ± 0.6
CCSC#CO.FN1SSP2C=C12 | C1=P2=C1N=[S+]S2.CCSC#C[O-].F | -5.6 ± 0.9 | -45.0 ± 2.2
F[C@@]1(Br)C[C@]12CS2 | BrC1=CC12CS2.F | 79.5 ± 0.5 | 31.9 ± 0.5
C/[N+]([O-])=C/CF | C=C[N+](=C)[O-].F | 65.8 ± 0.5 | 14.7 ± 0.4
C[C@@H](SCO)[C@@H](O)F | CC(C=O)SCO.F | 46.6 ± 0.6 | 12.6 ± 0.6
CCC[C@@H](S)[C@@H](C)F | C/C=C(/S)CCC.F | 61.5 ± 0.6 | 13.3 ± 0.6
CN(CN)C(F)(F)CCl | CN(CN)/C(F)=C/Cl.F | 41.4 ± 0.6 | 22.4 ± 0.6
CO[SiH2]F | C1O[SiH2]1.F | 90.5 ± 0.3 | 81.0 ± 0.3
C=C[SiH2]OCCF | C=CO[SiH2]C=C.F | 65.4 ± 0.5 | 9.7 ± 0.5
O/C(F)=N/C1=C(F)ONC1 | F.O=C=NC1=C(F)ONC1 | 37.4 ± 0.7 | 0.3 ± 0.7
C[C@@H]1C[C@@](F)(Br)[C@H](S)C[C@@H]1C | C[C@@H]1C=C(Br)[C@H](S)C[C@@H]1C.F | 66.1 ± 0.8 | 14.3 ± 0.8
C=C(F)C1OCCC1(N)N | C=C=C1OCCC1(N)N.F | 79.1 ± 0.7 | 25.9 ± 0.7
C=CC[SiH2]OCF | C=CC[SiH-][O+]=C.F | 73.9 ± 0.6 | 70.2 ± 0.5
O=C(F)C1=NCCO1 | F.O=C=C1N=CCO1 | 94.1 ± 0.6 | 45.0 ± 0.6
CN(O)S/C(S)=N/C(O)F | CN(O)SC(=S)/N=C/O.F | 18.6 ± 0.7 | 4.5 ± 0.7
C[C@@]1(N)O[C@@H]1CF | C=C1OC1(C)N.F | 74.0 ± 0.5 | 14.6 ± 0.5
CC(F)C=C=C(O)OCCl | C=CC=C=C(O)OCCl.F | 64.1 ± 0.7 | 14.6 ± 0.7
O=CC1(F)C=CCS1 | F.O=C=C1C=CCS1 | 59.3 ± 0.6 | 13.2 ± 0.6
C=C1C[C@@H](CC)[C@H](F)C1 | C=C1C=CC(CC)C1.F | 56.2 ± 0.6 | 9.8 ± 0.6
C[C@@H]1/C(=C(/N)F)NS[C@@H]1C | C[C@@H]1C(=C=N)NS[C@@H]1C.F | 61.1 ± 0.7 | 24.9 ± 0.7
O=CC1(F)C=CCS1 | F.O=CC1=C=CCS1 | 55.3 ± 0.6 | 65.0 ± 0.6
C/[N+]([O-])=C/CF | CN1[C]CO1.F | 61.6 ± 0.4 | 51.3 ± 0.4
CC(=C=CF)CC(C)N | C#CC(=C)CC(C)N.F | 66.3 ± 0.7 | 9.9 ± 0.6